Computed barriers for different R in [R]CC=C=O with hydrogen cyanide (addition) (electronic energies, gas phase; relative to separate molecules; lowest routes found; ±3 kJ/mol)

R = mercapto: C#N.O=C=CCS → N=CC(=O)/C=C\S

barrier, reaction energy (kJ/mol)
R = mercapto, 159, -76
R = allyl, 160, -51
R = 2-hydroxyethyl, 160, -60
R = H, 163, -49
R = methoxy, 165, -65
R = cyanomethyl, 169, -49
R = bromo, 172, -36
R = methylsulfinyl, 172, -40